[1,4] hydrogen shift, calculated reaction energy and barrier (electronic energies, gas phase; closed-shell steps only)

(reaction energy, barrier; kcal/mol)
CCC/N=N/SS | CCCNN=S=S | -10.1 ± 0.5 | 2.8 ± 0.5
C/N=C/CCC(C)=O | C/[NH+]=C/C/C=C(/C)[O-] | 36.1 ± 0.6 | 37.9 ± 0.6
O[C]C1=C(Br)C1 | O=C=C1CC1Br | -63.8 ± 0.4 | 38.3 ± 0.6
CC(=O)C1=NOCC1C | C=C([O-])C1=[NH+]OCC1C | 41.7 ± 0.6 | 60.8 ± 0.6
CC12C/C(=N\O)CCP1C2 | CC12C=C([N-][OH2+])CCP1C2 | 62.1 ± 0.7 | 62.5 ± 0.7
CCN=C=[NH+]COC | C=[O+]C[NH2+]/[C-]=N/CC | 78.5 ± 2.1 | 83.6 ± 2.1